Addition, calculated reaction energy and barrier (gas phase, electronic energies; relative to separate molecules; closed-shell steps only; machine-learned potential)

reaction energy, barrier in kcal/mol
B.O=C=NCCl | BO/C=N/CCl | -39.8 ± 0.4 | 4.0 ± 0.4
C=CO.N#CCN=C=O | N#CC/N=C(/O)CC=O | -15.9 ± 0.6 | 22.2 ± 0.6
C=CO.O=C=NCCO | O=CC/C(O)=N\CCO | -12.1 ± 0.6 | 24.5 ± 0.6
F.O=C=NC[SiH3] | O=C(F)NC[SiH3] | -17.0 ± 0.4 | 29.7 ± 0.4
C=P.COCCN=C=O | COC/C=N/C(=O)CP | -13.1 ± 0.6 | 30.3 ± 0.6
C=CC(=N)CF.NC1C=C1Br | C[C@H](C(=N)CF)[C@]1(Br)C=C1N | -36.6 ± 0.8 | 31.1 ± 0.8
CN=C(F)F.NCNOC=O | CNC(F)(F)N(CN)OC=O | -21.6 ± 0.8 | 36.9 ± 0.8
C=CC=C.O=C=NCCF | C=CC(C)C(=O)/N=C\CF | -8.1 ± 0.7 | 40.1 ± 0.7
COCN=C=O.[N-]=[N+]=N | COC/N=C(/O)N=[N+]=[N-] | -2.8 ± 0.6 | 40.9 ± 0.6
NCN=C=O.NN | NC/N=C(/O)NN | -7.5 ± 0.5 | 41.1 ± 0.5
CCCN=C=O.c1cc[nH]c1 | CC/C=N\C(=O)C1CC=CN1 | 10.3 ± 0.8 | 43.4 ± 0.8
C=C(C)CN=C=O.P | CC(C)(P)CN=C=O | -24.8 ± 0.6 | 46.5 ± 0.6
CP(C)CN=C=O.P | CP(C)CN(P)C=O | -18.5 ± 0.6 | 54.2 ± 0.6
C=C/C=C/OC.CS(=O)(=O)CN=C=O | C=CCC(OC)OS(C)(=O)=CN=C=O | 32.3 ± 1.0 | 55.0 ± 1.0
O=C=NCF.O=CO | O=C(/N=C\F)C(O)O | 8.4 ± 0.6 | 60.5 ± 0.6